Computed reactions, easiest found (electronic energies, gas phase; reactants and products apart; closed-shell steps only; ±0.03 eV)

reaction, barrier, reaction energy (eV)
C#[N+][O-].CC(=O)CC1CS1>>C[C@]1(C[C@H]2CS2)OC=NO1,1.44,-1.54
C#[N+][O-].CC(=O)CC1CS1>>C#N.CC(=O)CC1CS1=O,2.02,-1.51
C[C@H]1C=C[C@H](CN)CO1>>C=C1C=CC(C)OC1.N,2.92,0.44
C[C@H]1C=C[C@H](CN)CO1>>C=C/C=C\C(CN)CO,3.11,0.51
C[C@H]1C=C[C@H](CN)CO1>>C/C=C/CC(C=O)CN,3.19,0.13
C[C@H]1C=C[C@H](CN)CO1>>C=C(/C=C\C(C)O)CN,3.41,0.52